Computed activation energies (electronic energies, gas phase; relative to separate molecules; ±0.019 eV)

B.C[Si](C)(C)Cl
- BC[Si](C)(C)Cl.[H][H]: activation energy 0.66 eV